Computed reactions and their energies (electronic energies, gas phase; reactants and products apart; ±0.7 kcal/mol)

CC(P)CC=[NH:2].O=[C:1]=C1NCS1 → CC(P)C/C=[NH+:2]\[C:1]([O-])=C1/NCS1 (addition): formed C1-N2; ΔE = -16.7 kcal/mol

C/C=C(\C)[CH:3]([S:2]C(C)=[CH2:1])[CH3:4] → C/C=C(\C)[CH:3]=[CH2:4].CC([CH3:1])=[S:2] (fragmentation): broken S2-C3, C4-H5; formed C1-H5; ΔE = 15.6 kcal/mol

C=C(C)[S:1][CH:2](/C(C)=C/C)[CH3:3] → C/C=C(\C)[CH:2]=[CH2:3].C=C(C)[SH:1] (fragmentation): broken S1-C2, C3-H4; formed S1-H4; ΔE = 20.0 kcal/mol

NC[N:3](C#[C:4]N)[O:2][CH3:1] → NC[N:3]=C=[CH:4]N.[CH2:1]=[O:2] (loss of formaldehyde): broken C1-H5, O2-N3; formed C4-H5; ΔE = -29.9 kcal/mol

CO[N:1](C#[C:2]N)[CH2:3][NH2:4] → CO[N:1]=C=[CH:2]N.[CH2:3]=[NH:4] (fragmentation): broken N1-C3, N4-H5; formed C2-H5; ΔE = 8.3 kcal/mol

C[O:1][N:2](C#[C:3]N)CN → C[O:1][C:3](N)=C=[N:2]CN ([1,3] shift of a group): broken O1-N2; formed O1-C3; ΔE = -41.4 kcal/mol

C[C@H]1C[NH:1]C[C@H](C)P([SH:2])N1C → C[C@H]1C[NH2+:1]C[C@H](C)P([S-:2])N1C ([1,5] hydrogen shift): broken S2-H3; formed N1-H3; ΔE = 7.9 kcal/mol

C[C@H]1CNC[C@H:1](C)[P:2]([SH:3])N1C → CC(CNC[CH2:1]C)N(C)[P:2]=[S:3] (rearrangement): broken C1-P2, S3-H4; formed C1-H4; ΔE = -6.6 kcal/mol

C[C@H]1CNC[C@H:1](C)[P:2](S)[N:3]1C → CC(CNC/[C:1](C)=[P:2]\S)[NH:3]C (rearrangement): broken C1-H4, P2-N3; formed N3-H4; ΔE = 23.4 kcal/mol

C[C@H]1CN[CH2:2][C@H:1](C)[N:3](C)P1S → CC(CN/[CH:2]=[CH:1]\C)P(S)[NH:3]C (rearrangement): broken C1-N3, C2-H4; formed N3-H4; ΔE = 6.2 kcal/mol